Easiest reactions found, calculated (gas phase, electronic energies; products apart; closed-shell steps only)

product, reaction energy, barrier (kcal/mol)

Start: CC#CC1=CSSNC1C
CC#C/C(=C/[S-])C(C)[NH+]=S	+39.8 ± 2.1	41.9 ± 2.1
CC#C/C(=C/SS)C(C)=N	+0.5 ± 0.7	60.1 ± 2.1
C=CNSSC=C=C=CC	+27.1 ± 0.7	70.2 ± 0.7
C=C=C=C1CSSNC1C	+10.7 ± 0.7	78.0 ± 0.7

---

Start: C=C(C)C(NN)C(C)(C)C
C=C(C)C.CC(C)=CNN	+18.6 ± 0.7	59.2 ± 0.7
C[C@H]1CNN[C@H]1C(C)(C)C	-6.2 ± 0.7	68.6 ± 0.7
C=C(C)C(=N)C(C)(C)C.N	-14.9 ± 0.7	73.5 ± 0.7

---

Start: CC[C@H]1CN[C@@H](C)[Si@H]1C
CC[C@H]1C[NH2+][C@@H](C)[Si-]1C	+47.0 ± 0.6	64.1 ± 0.6
C=C[Si@@H](C)[C@@H](CC)CN	+9.5 ± 0.6	79.2 ± 0.6
C/C=C/CNC(C)[SiH2]C	+21.6 ± 0.6	86.6 ± 2.1
C=[SiH]C(C)NCCCC	+43.8 ± 0.6	89.8 ± 0.6
C=N[C@@H](C)[Si@@H](C)CCC	+8.8 ± 0.6	101.5 ± 0.6
CC[C@H]1CNCC[Si@H]1C	-5.2 ± 0.6	117.5 ± 2.1